Calculated reaction path (electronic energies, gas phase; ±2 kJ/mol)

CC(NN)/C(N)=C(/Cl)CN → C/C=C(\N)C(Cl)CN.N=N

Start (Å)
C -0.32 -1.63 -1.55
C -0.54 -0.38 -0.71
N -1.97 -0.22 -0.41
N -2.52 -1.17 0.50
C 0.35 -0.33 0.52
N 0.52 -1.53 1.20
C 0.85 0.84 0.96
Cl 1.89 0.82 2.37
C 0.67 2.20 0.38
N 1.81 2.56 -0.46
H 0.74 -1.76 -1.78
H -0.68 -2.52 -1.03
H -0.88 -1.54 -2.48
H -0.28 0.48 -1.33
H -2.12 0.68 0.02
H -1.83 -1.48 1.17
H -2.83 -1.97 -0.03
H 0.61 -2.33 0.61
H 1.23 -1.50 1.91
H -0.23 2.21 -0.24
H 0.49 2.90 1.20
H 2.66 2.47 0.08
H 1.74 3.53 -0.73

Saddle point (Å), 185 kJ/mol above the start
C -0.30 -1.58 -2.03
C -0.26 -0.45 -1.04
N -2.09 -0.50 -0.28
N -2.15 -0.27 1.03
C 0.51 -0.54 0.12
N 0.94 -1.78 0.55
C 0.32 0.48 1.09
Cl 1.25 0.28 2.60
C 0.27 1.94 0.69
N 1.55 2.40 0.16
H 0.66 -1.70 -2.55
H -0.55 -2.52 -1.53
H -1.07 -1.40 -2.78
H -0.33 0.54 -1.46
H -2.34 0.38 -0.72
H -0.95 0.24 1.36
H -2.04 -1.18 1.48
H 1.18 -2.44 -0.17
H 1.57 -1.78 1.33
H -0.49 2.05 -0.08
H -0.08 2.50 1.56
H 2.27 2.26 0.86
H 1.51 3.39 -0.02

Product (Å), 51 kJ/mol from the start
C 0.32 -1.34 -2.06
C 0.42 -0.22 -1.06
N -3.22 -1.40 -0.52
N -2.69 -0.89 0.49
C 0.45 -0.43 0.26
N 0.34 -1.72 0.82
C 0.40 0.65 1.28
Cl 1.84 0.50 2.40
C 0.31 2.09 0.81
N 1.47 2.52 0.04
H 1.16 -2.03 -1.97
H -0.59 -1.92 -1.92
H 0.32 -0.96 -3.07
H 0.47 0.80 -1.42
H -4.05 -0.84 -0.73
H -0.45 0.46 1.94
H -1.85 -1.46 0.70
H 0.63 -2.45 0.18
H 0.86 -1.81 1.68
H -0.58 2.16 0.18
H 0.13 2.70 1.70
H 2.30 2.40 0.60
H 1.39 3.50 -0.17

Changing bonds at start, saddle and product (Å; atoms numbered as listed): C2–N3 1.47, 1.98, 3.86; N4–H16 1.02, 1.35, 3.00; C7–H16 3.55, 1.32, 1.09


NCC(N)S → NCC([NH3+])[S-] ([1,3] hydrogen shift)

Start (Å)
N 1.36 -0.06 1.14
C 0.32 -0.77 0.39
C -0.20 0.13 -0.72
N -0.78 1.32 -0.13
S -1.40 -0.72 -1.77
H 1.50 -0.49 2.04
H 2.24 -0.09 0.65
H 0.66 -1.71 -0.05
H -0.51 -0.99 1.06
H 0.63 0.34 -1.42
H -1.01 2.00 -0.84
H -0.11 1.72 0.51
H -2.35 -0.79 -0.83

Saddle point (Å), 122 kJ/mol above the start
N 1.28 0.02 1.14
C 0.44 -0.85 0.31
C -0.17 -0.06 -0.83
N -0.96 1.06 -0.22
S -1.53 -0.92 -1.66
H 1.51 -0.44 2.01
H 2.15 0.23 0.68
H 0.96 -1.71 -0.12
H -0.37 -1.24 0.92
H 0.60 0.32 -1.50
H -0.98 1.87 -0.83
H -0.61 1.32 0.70
H -1.95 0.31 -0.57

Product (Å), 71 kJ/mol from the start
N 1.16 0.00 1.14
C 0.39 -0.90 0.27
C -0.19 -0.14 -0.90
N -0.91 1.06 -0.26
S -1.38 -1.00 -1.88
H 1.30 -0.41 2.05
H 2.09 0.16 0.76
H 0.97 -1.74 -0.13
H -0.44 -1.33 0.85
H 0.62 0.32 -1.48
H -1.11 1.75 -0.97
H -0.34 1.43 0.52
H -1.80 0.68 0.06

Bond lengths, start to saddle to product (Å; atoms in order): S5–H13 1.34, 1.69, 2.60; N4–H13 2.71, 1.29, 1.02